Computed reactant, transition state and product (gas phase, no zero-point energy; from a machine-learned potential, ±0.8 kcal/mol)

COC(=O)CC(=O)COS(C)(=O)=O → C=S1(=O)OCC(O)(CC(=O)OC)O1

Reactant (Å):
C -0.369 0.825 -0.179
C 0.440 -0.346 0.355
O 0.462 -0.616 1.530
C 1.241 -1.149 -0.651
O -0.773 1.722 0.852
S 0.350 2.665 1.481
C 0.342 2.129 3.149
O 1.594 2.328 0.865
O -0.147 3.993 1.426
C 0.438 -2.124 -1.482
O 0.848 -3.188 -1.855
O -0.780 -1.644 -1.781
C -1.570 -2.512 -2.609
H 0.197 1.349 -0.946
H -1.289 0.449 -0.618
H 1.997 -1.716 -0.118
H 1.737 -0.468 -1.346
H -0.658 2.278 3.544
H 0.627 1.082 3.175
H 1.058 2.756 3.674
H -2.517 -2.003 -2.743
H -1.074 -2.666 -3.562
H -1.710 -3.470 -2.118

Transition state (Å), 51 kcal/mol above it:
C -0.802 0.949 -0.237
C 0.457 0.236 0.297
O 0.266 -0.495 1.374
C 1.370 -0.403 -0.720
O -0.995 2.152 0.557
S 0.273 2.441 1.448
C -0.038 1.606 2.868
O 1.286 1.570 0.694
O 0.592 3.818 1.400
C 0.786 -1.673 -1.288
O 1.389 -2.699 -1.443
O -0.500 -1.500 -1.640
C -1.129 -2.668 -2.185
H -0.694 1.257 -1.273
H -1.672 0.320 -0.102
H 2.306 -0.652 -0.231
H 1.564 0.290 -1.539
H -0.962 1.975 3.304
H -0.006 0.267 2.180
H 0.820 1.710 3.527
H -2.149 -2.374 -2.404
H -0.614 -2.984 -3.087
H -1.108 -3.475 -1.457

Product (Å), at 47 kcal/mol:
C -0.800 0.918 -0.118
C 0.562 0.291 0.309
O 0.432 -0.658 1.288
C 1.398 -0.287 -0.812
O -0.846 2.269 0.396
S 0.289 2.440 1.475
C -0.272 1.694 2.818
O 1.322 1.450 0.800
O 0.828 3.748 1.390
C 0.828 -1.573 -1.356
O 1.462 -2.572 -1.562
O -0.486 -1.456 -1.614
C -1.103 -2.656 -2.104
H -0.896 0.998 -1.195
H -1.618 0.344 0.302
H 2.390 -0.502 -0.425
H 1.481 0.440 -1.618
H -1.235 2.110 3.096
H 0.004 -0.192 2.039
H 0.483 1.689 3.598
H -2.144 -2.404 -2.264
H -0.632 -2.967 -3.032
H -1.005 -3.449 -1.369

Bond lengths, start to saddle to product (Å; atoms in order): C7–H19 1.08, 1.51, 2.06; C2–O8 2.96, 1.62, 1.47; O3–H19 2.37, 1.14, 0.98


C[C@@H]1C[C@H](F)O[C@]1(C)F → C=C1O[C@@H](F)C[C@H]1C.F (loss of hydrogen fluoride)

Reactant (Å):
C -1.072 -1.426 -0.841
C -0.540 -0.057 -0.466
C 0.448 0.543 -1.466
C 1.340 1.432 -0.607
F 2.665 1.129 -0.821
O 1.012 1.175 0.728
C 0.282 -0.011 0.817
C -0.457 -0.053 2.122
F 1.176 -1.078 0.797
H -0.253 -2.135 -0.942
H -1.761 -1.804 -0.086
H -1.607 -1.380 -1.787
H -1.370 0.638 -0.320
H 1.069 -0.236 -1.908
H -0.035 1.099 -2.266
H 1.243 2.503 -0.774
H -1.159 0.775 2.181
H -0.997 -0.993 2.207
H 0.255 0.022 2.940

Transition state (Å), 53 kcal/mol above it:
C -1.440 -0.994 -0.776
C -0.617 0.242 -0.479
C 0.578 0.491 -1.399
C 1.462 1.378 -0.556
F 2.774 1.112 -0.683
O 1.101 1.077 0.816
C 0.058 0.305 0.851
C -0.332 -0.306 2.069
F 1.065 -1.658 0.517
H -0.794 -1.866 -0.721
H -2.254 -1.106 -0.062
H -1.878 -0.910 -1.769
H -1.265 1.130 -0.481
H 1.098 -0.454 -1.552
H 0.316 0.957 -2.345
H 1.321 2.450 -0.683
H -1.380 -0.568 2.131
H 0.304 -1.256 1.669
H 0.111 0.118 2.961

Product (Å), at 17 kcal/mol:
C -1.493 -0.884 -0.737
C -0.692 0.371 -0.449
C 0.520 0.592 -1.355
C 1.416 1.480 -0.513
F 2.731 1.142 -0.659
O 1.056 1.250 0.832
C -0.035 0.431 0.903
C -0.378 -0.171 2.043
F 1.178 -2.442 0.746
H -0.862 -1.769 -0.662
H -2.321 -0.990 -0.038
H -1.910 -0.842 -1.741
H -1.347 1.245 -0.518
H 1.045 -0.351 -1.513
H 0.279 1.034 -2.316
H 1.343 2.547 -0.715
H -1.274 -0.769 2.081
H 0.787 -1.715 1.174
H 0.192 -0.012 2.946

Changing bonds at start, saddle and product (Å; atoms numbered as listed): C7–F9 1.39, 2.23, 3.12; C8–H18 1.09, 1.21, 2.12; F9–H18 2.59, 1.44, 0.93